Isomers by computed energy, kJ/mol (gas phase, electronic energies; best shapes found; machine-learned potential, ±3 kJ/mol)

C=C1SC(=O)[C@@H](CC)[C@H]1CC  0
CCC1=C(C)OC(=S)C1CC  32
C=C=C(CC)C(CC)C(=O)S  135
C=C=C(CC)C(CC)C(O)=S  145